Calculated relative energies of isomers, kcal/mol (gas phase, electronic energies; best shapes found; machine-learned potential)

| isomer | energy |
|---|---|
| CCOC(=O)NCCl | 0.0 |
| CCNC(=O)OCCl | 4.3 ± 0.6 |
| CCOC(=N)OCCl | 26.6 ± 0.6 |

---

| isomer | energy |
|---|---|
| F[SiH2]C/C(S)=C\N=S | 0.0 |
| F[C@H]1NSS[C@@]12C[SiH2]2 | 36.4 ± 2.1 |
| F/C(=N/S)C1(S)C[SiH2]1 | 47.5 ± 2.1 |
| F[C@@H](N=S)[C@@]1(S)C[SiH2]1 | 68.3 ± 2.1 |